Ring closure (ring of 4), calculated (gas phase, no zero-point energy; from a machine-learned potential, ±0.6 kcal/mol)

(barrier, reaction energy; kcal/mol)
C=C(C)C(=O)C(F)(F)Cl → CC1=C(C(F)(F)Cl)OC1: 53.8, +25.3
C=C(C)/C(=C\F)C1=CCO1 → CC1=C(C2=CCO2)C(F)C1: 48.1, +1.9
C=N/C(=C\C)CSC → CSCC1=NCC1C: 42.2, +1.0
C=C=C(C)/C(=N\C)SC → C=C1C(C)=C(SC)N1C: 45.7, +2.0
C=C/C=C(\S)OC → COC1(S)C=CC1: 49.6, +12.7
C=C(F)C(C)=C=S → CC1=C(F)CC1=S: 27.9, -1.7